Isomers by computed energy, eV (gas phase, electronic energies; best shapes found)

isomer,energy
C[O+]1CN=CC1O,0.00
COC[N+]#CCO,0.09 ± 0.02
C[O+]1CN=C1CO,1.17 ± 0.02
C[OH+]CN=C=CO,1.44 ± 0.02

isomer,energy
CC(=O)/C=C\c1ccc(Cl)cc1,0.00
C=C(O)/C=C\c1ccc(Cl)cc1,0.41 ± 0.04
CC1=CC=C2C=CC(Cl)=CC2O1,0.86 ± 0.04
C/C(O)=C/C1C2=C1C=C(Cl)C=C2,2.45 ± 0.04

isomer,energy
C[C@H](O)C[C@@](O)(C#N)[Si](C)(C)C,0.00
C[Si](C)(C)[C@]1(O)CC[C@H](O)C1=N,0.17 ± 0.04
C[Si](C)(C)C(O)(C#N)CCCO,0.36 ± 0.04

isomer,energy
COCC(O)(C#N)CNC(C)=O,0.00
COCC(O)(C#N)C/N=C(\C)O,0.64 ± 0.04
C=C([O-])NCC(O)(C#[NH+])COC,3.81 ± 0.09

isomer,energy
CC(=O)CC(=O)/C=C\Cl,0.00
O=CCCC(=O)/C=C\Cl,0.20 ± 0.03
O=C(/C=C\Cl)/C=C/CO,0.74 ± 0.03
O=C(/C=C\Cl)CC1CO1,1.20 ± 0.03
OC(/C=C\Cl)=C\C1CO1,1.41 ± 0.03
OC(/C=C\Cl)=C/C1CO1,1.62 ± 0.03

isomer,energy
C=C1CNC1(F)C(C)=O,0.00
C=C(O)C1(F)NCC1=C,0.53 ± 0.03
C#CCN/C(F)=C(/C)O,1.11 ± 0.03

isomer,energy
CCOB([O-])O,0.00
C=C[B-](O)(O)O,0.76 ± 0.02
CC(O)B([O-])O,0.82 ± 0.02
CC1O[B-]1(O)O,1.35 ± 0.02
CC(O)=[B-](O)O,2.50 ± 0.02
C[CH-][OH+][B-](=O)O,2.74 ± 0.02

isomer,energy
O=C/C=C\C(O)=N\C#CCO,0.00
OCC#CC1C=CC(O)=NO1,1.30 ± 0.03
O=C=C/C=C\ON=C=CCO,1.85 ± 0.03
OCC#CN1OC=CC=C1O,2.27 ± 0.03

isomer,energy
C[C@](O)(F)[C@H](F)C#N,0.00
CC(O)(C#N)C(F)F,0.03 ± 0.02
CC1(C(F)F)N=C1O,1.32 ± 0.02

isomer,energy
CC(O)(Cl)CC#N,0.00
CC(O)(C#N)CCl,0.26 ± 0.02
CC(Cl)(C#N)CO,0.38 ± 0.02